Calculated reaction energies (gas phase, no zero-point energy; relative to separate molecules; closed-shell steps only; machine-learned potential, ±3 kJ/mol)

reactant: CN(C)/[CH:2]=[CH:1]/C1CO1.N[NH2:3]
product: CN(C)[C@H:2]([CH2:1][C@H]1CO1)[NH:3]N
bonds: broken N3-H4; formed C1-H4, C2-N3
reaction energy: -70 kJ/mol

reactant: CN(C)/[CH:2]=[CH:1]/C1CO1.N[NH2:3]
product: CN(C)[CH2:2][C@H:1]([C@H]1CO1)[NH:3]N
bonds: broken N3-H4; formed C1-N3, C2-H4
reaction energy: -63 kJ/mol